Computed barriers for different R in [R]COCOC with silane (gas phase, electronic energies; reactants and products apart; closed-shell steps only; lowest routes found; machine-learned potential, ±0.6 kcal/mol)

R = cyano: COCOCC#N.[SiH4] → COCC#N.CO[SiH3]

barrier, reaction energy (kcal/mol)
R = isopropyl, 60.2, -31.3
R = allyl, 61.2, -31.4
R = cyclobutyl, 61.9, -31.4
R = amino, 62.6, -29.2
R = 4-pyridyl, 68.2, -29.3
R = carbamoyl, 68.4, -31.4
R = bromo, 70.7, -31.4
R = cyanomethyl, 71.3, -28.7
R = cyano, 73.0, -29.0